Loss of hydrogen chloride, calculated barrier and reaction energy (gas phase, electronic energies; products apart; closed-shell steps only; from a machine-learned potential, ±3 kJ/mol)

barrier, reaction energy in kJ/mol
- CN1CCCCC1Cl → CN1C=CCCC1.Cl: 83, 68
- C#C[C@]1(C)SCN[C@H]1Cl → C#CC1(C)C=NCS1.Cl: 94, 45
- C[C@H](C=N)C[C@@](S)(Cl)NC=O → CC(C=N)C/C(S)=N/C=O.Cl: 115, 57
- N=C(O)C1=NNC(Cl)CB1 → Cl.N=C(O)C1=NN=CCB1: 137, 111
- COC(C)(Cl)SS → C=C(OC)SS.Cl: 145, 86
- C/C(CC(C)(O)Cl)=N\CS → CC(=O)C/C(C)=N/CS.Cl: 159, 60
- C/C(Br)=C(/C)C(C)Cl → C=C(Br)/C(C)=C/C.Cl: 174, 81
- C=C[C@](C)(Cl)C[C@H](C)O → C=C/C(C)=C/C(C)O.Cl: 197, 64
- CN/C=C(/N)C(N)(Cl)C(=N)Br → CNCC(=N)C(=N)C(=N)Br.Cl: 210, 47
- CC(C)(Cl)C(F)CO → C=C(C)C(F)CO.Cl: 226, 83
- CC/C=C(\Cl)C(C)[SiH2]N → CCC=C=C(C)[SiH2]N.Cl: 237, 111
- C=C(Br)C(C)(F)Cl → C=C(F)C(=C)Br.Cl: 244, 73
- C=C=N[C@H]1C[C@H](Cl)CNO1 → C=C=NC1C=CCNO1.Cl: 254, 85
- CCCC(Cl)C(C)C → CC(C)C1CCC1.Cl: 346, 101
- NCC(N)(Cl)CN → Cl.N/C=C(/N)CN: 357, 103